Computed reactant, transition state and product (gas phase, electronic energies; ±3 kJ/mol)

CC(Br)/C(Cl)=C1/CCO1 → C/C=C(/Cl)C1(Br)CCO1 ([1,3] shift of a group)

17
reactant, positions in Å
C 0.705 -1.904 1.026
C -0.072 -1.924 -0.273
Br 1.107 -2.620 -1.708
C -0.639 -0.624 -0.700
Cl -1.883 -0.697 -1.910
C -0.301 0.600 -0.292
C -0.745 1.993 -0.614
C 0.339 2.386 0.402
O 0.657 0.976 0.624
H 1.582 -1.268 0.951
H 0.068 -1.520 1.823
H 1.021 -2.913 1.275
H -0.866 -2.666 -0.245
H -1.768 2.225 -0.330
H -0.568 2.301 -1.641
H 1.202 2.910 0.003
H -0.006 2.847 1.323

17
transition state, 133 kJ/mol above the reactant
C 0.451 -2.021 1.135
C -0.531 -1.784 0.051
Br 1.605 -0.770 -1.708
C -1.177 -0.614 -0.239
Cl -2.404 -0.580 -1.454
C -0.558 0.620 -0.026
C -0.496 1.890 -0.792
C 0.712 2.142 0.127
O 0.320 0.928 0.896
H 1.003 -1.130 1.405
H -0.102 -2.373 2.013
H 1.146 -2.799 0.830
H -0.870 -2.651 -0.504
H -1.345 2.544 -0.599
H -0.308 1.766 -1.852
H 1.666 1.921 -0.345
H 0.718 3.009 0.776

17
product, 5 kJ/mol relative to the reactant
C 0.164 -2.016 1.407
C -0.864 -1.725 0.363
Br 1.522 -0.286 -2.040
C -0.830 -0.744 -0.539
Cl -2.066 -0.644 -1.758
C 0.189 0.335 -0.685
C -0.239 1.772 -0.989
C 0.760 2.128 0.115
O 0.847 0.725 0.493
H 0.976 -1.298 1.410
H -0.297 -2.031 2.394
H 0.575 -3.011 1.229
H -1.707 -2.402 0.303
H -1.273 1.944 -0.701
H -0.052 2.137 -1.991
H 1.724 2.485 -0.242
H 0.402 2.730 0.944

Bond lengths, start to saddle to product (Å; atoms in order): C2–Br3 1.98, 2.95, 3.68; Br3–C6 3.79, 3.07, 2.00